Easiest computed reactions found for C#CCc1ccccn1, by partner (gas phase, electronic energies; relative to separate molecules; closed-shell steps only; machine-learned potential, ±0.04 eV)

| partner | products | barrier (eV) | reaction energy (eV) |
|---|---|---|---|
| hydrogen chloride | C#CCC1=CC=CC(Cl)N1 | 0.50 | 0.30 |
| dimethylborane | C#CC[C@H]1C=C[C@H](B(C)C)C=N1 | 1.46 | -0.03 |
| hydrogen cyanide | C#CCC1=N[C@H]2C=C[C@@H]1C=N2 | 1.68 | 0.64 |
| aniline | C=C(Cc1ccccn1)C1C=CC=CC1=N | 1.85 | -0.47 |
| ethanol | C=C(Cc1ccccn1)OCC | 2.05 | -1.52 |
| hydroxylamine | C=C(Cc1ccccn1)ON | 2.08 | -1.41 |